Isomers by computed energy, kcal/mol (electronic energies, gas phase; best shapes found; ±0.6 kcal/mol)

isomer,energy
C[SiH]1NCCC1(C)C,0.0
C=CC(C)(C)[SiH](C)N,7.0
C=N[SiH](C)C(C)(C)C,16.4
C[SiH2]C(C)(C)CC=N,32.8
C/[SiH]=N\CCC(C)C,41.2
C/[SiH]=N/CCC(C)C,41.2
C=[SiH]NCCC(C)C,41.5
[CH2-][SiH]1[NH2+]CCC1(C)C,49.6

isomer,energy
Clc1ncc[nH]1,0.0
N=C(Cl)C1C=N1,49.9
N=CC1N=C1Cl,54.8
ClC1=N[C@@H]2N[C@H]12,68.9
Cl[C@@]12N=C[C@@H]1N2,75.3